Isomers by computed energy, kcal/mol (gas phase, no zero-point energy; best shapes found; machine-learned potential)

isomer,energy
C=CCC(=C)OC(C)OC,0.0
COC(C)OC1=C(C)CC1,2.7 ± 0.4
CO[C@H](C)O[C@]1(C)C=CC1,8.8 ± 0.4
CO[C@H](C)O[C@@]12CC[C@@H]1C2,15.1 ± 0.4
CCC1(OC(C)OC)C=C1,31.5 ± 0.4

isomer,energy
C#CCB(N)S,0.0
C/C(B=N)=C/S,17.6 ± 0.4
N=BC/C=C/S,18.8 ± 0.4
NB1CC1C=S,23.4 ± 0.4
NB1C/C1=C/S,33.7 ± 0.4
C=C1[CH-][SH+]B1N,54.0 ± 0.4

isomer,energy
COC(=O)c1ccnc(O)c1,0.0
COC(=O)c1cc[nH]c(=O)c1,0.7 ± 0.8
O=C1OCC2C(=O)NCC=C12,5.2 ± 0.8
COC(=O)C1=CC=NC(=O)C1,24.2 ± 0.8

isomer,energy
CO[C@@H]1[C@@H](C)CN[C@H]1C,0.0
C=N[C@@H](C)[C@@H](CC)OC,12.4 ± 0.6
CO[C@@H]1[C-](C)C[NH2+][C@H]1C,69.9 ± 0.6

isomer,energy
C=C(CN)C(F)CC,0.0
CC[C@H](F)[C@@H]1C[C@@H]1N,3.4 ± 0.6
CC[C@H](F)[C@@]1(C)CN1,5.8 ± 0.6

isomer,energy
C=C1OC=C(C)O1,0.0
C=C1O[C@@H]2C[C@@H]2O1,17.5 ± 0.3
CC(=O)OC1C=C1,17.7 ± 0.3
C=C(O)OC1C=C1,42.8 ± 0.3
C#CO[C@H]1C[C@H]1O,57.9 ± 0.3